Calculated reactions, lowest barriers found (gas phase, no zero-point energy; relative to the pair in contact; products in contact; closed-shell steps only)

Fc1ccc(C2=CCC2)cc1.[NH4+]

| product | barrier (kJ/mol) | reaction energy (kJ/mol) | kind |
|---|---|---|---|
| Fc1ccc([C+]2CCC2)cc1.N | 52 ± 4 | 30 ± 4 | hydrogen transfer between molecules |

CS(=O)(=O)C1=CCC1.[Br-]

| product | barrier (kJ/mol) | reaction energy (kJ/mol) | kind |
|---|---|---|---|
| CBr.O=S([O-])C1=CCC1 | 177 ± 3 | 141 ± 4 | substitution at carbon |
| CS(=O)([O-])=C=CCCBr | 185 ± 3 | 136 ± 3 |  |
| BrC1=CCC1.CS(=O)[O-] | 213 ± 4 | 130 ± 4 | substitution at carbon |
| CS1(=O)([O-])CCC=C1Br | 320 ± 3 | 229 ± 3 |  |

FC(F)(F)OC1=CCC1.[F-]

| product | barrier (kJ/mol) | reaction energy (kJ/mol) | kind |
|---|---|---|---|
| FC1=CCC1.[O-]C(F)(F)F | 49 ± 3 | -124 ± 3 | substitution at carbon |
| [CH2-]/C(=C\CF)OC(F)(F)F | 137 ± 3 | -28 ± 3 |  |
| C#CCCF.[O-]C(F)(F)F | 139 ± 3 | -94 ± 3 |  |
| C=C=CCF.[O-]C(F)(F)F | 140 ± 3 | -102 ± 3 |  |
| [CH2-]C/C=C(\F)OC(F)(F)F | 245 ± 3 | 138 ± 3 |  |

Clc1ccc(C2=CCC2)cc1.[Cl-]

| product | barrier (kJ/mol) | reaction energy (kJ/mol) | kind |
|---|---|---|---|
| [CH-]=C(CCCl)c1ccc(Cl)cc1 | 234 ± 4 | 204 ± 4 |  |
| [CH2-]C/C(=C/Cl)c1ccc(Cl)cc1 | 333 ± 4 | 262 ± 4 |  |
| ClCC/C=[C-]/c1ccc(Cl)cc1 | 346 ± 9 | 168 ± 4 |  |

C=[O+]C.ClCC1=CCC1

| product | barrier (kJ/mol) | reaction energy (kJ/mol) | kind |
|---|---|---|---|
| C=C1C=CC1.C[OH+]CCl | 142 ± 3 | 31 ± 3 |  |

C1=C(Cc2ccccc2)CC1.[OH-]

| product | barrier (kJ/mol) | reaction energy (kJ/mol) | kind |
|---|---|---|---|
| C1=C([CH-]c2ccccc2)CC1.O | 21 ± 2 | -59 ± 2 | hydrogen transfer between molecules |
| OCC/C=[C-]/Cc1ccccc1 | 314 ± 3 | -3 ± 2 |  |

O=C(O)C1=CCC1.[Cl-]

| product | barrier (kJ/mol) | reaction energy (kJ/mol) | kind |
|---|---|---|---|
| [O-]C(O)=C=CCCCl | 178 ± 2 | 120 ± 2 |  |
| [CH-]=C(CCCl)C(=O)O | 197 ± 2 | 155 ± 2 |  |
| [CH2-]C/C(=C\Cl)C(=O)O | 291 ± 9 | 225 ± 9 |  |

ClCC1=CCC1.[OH3+]

| product | barrier (kJ/mol) | reaction energy (kJ/mol) | kind |
|---|---|---|---|
| ClC[C+]1CCC1.O | 24 ± 2 | 21 ± 2 | hydrogen transfer between molecules |